Easiest reactions found, calculated (gas phase, no zero-point energy; reactants and products apart; closed-shell steps only; machine-learned potential)

Reactant: N#CC(=O)C1(Cl)N=CCO1
Product: Cl.N#CC(=O)c1ncco1
Barrier: 147 ± 3 kJ/mol
Reaction energy: -21 ± 3 kJ/mol

Reactant: N#CC(=O)C1(Cl)N=CCO1
Product: N#CC(=O)C1=NC(Cl)CO1
Barrier: 173 ± 3 kJ/mol
Reaction energy: -23 ± 3 kJ/mol

Reactant: N#CC(=O)C1(Cl)N=CCO1
Product: O=C=C=NC1COC(Cl)=N1
Barrier: 193 ± 3 kJ/mol
Reaction energy: 152 ± 3 kJ/mol

---

Reactant: C=C(/N=C/CC)[SiH2]C
Product: C=C(/[NH+]=C/CC)[SiH-]C
Barrier: 263 ± 3 kJ/mol
Reaction energy: 219 ± 9 kJ/mol

Reactant: C=C(/N=C/CC)[SiH2]C
Product: C/C=C\N=C(/C)[SiH2]C
Barrier: 271 ± 2 kJ/mol
Reaction energy: 3 ± 2 kJ/mol

Reactant: C=C(/N=C/CC)[SiH2]C
Product: C=C=NCCC.C=[SiH2]
Barrier: 303 ± 2 kJ/mol
Reaction energy: 254 ± 2 kJ/mol

Reactant: C=C(/N=C/CC)[SiH2]C
Product: C[SiH2]/C(C)=N\C1CC1
Barrier: 382 ± 2 kJ/mol
Reaction energy: 45 ± 2 kJ/mol

---

Reactant: C#CC(=S)C1(C)OCC1(O)O
Product: C#CC(=S)C1(C)OCC1=O.O
Barrier: 189 ± 3 kJ/mol
Reaction energy: 43 ± 3 kJ/mol

Reactant: C#CC(=S)C1(C)OCC1(O)O
Product: C[C@]12OC[C@@]1(O)OC=C=C2S
Barrier: 255 ± 3 kJ/mol
Reaction energy: 55 ± 3 kJ/mol

Reactant: C#CC(=S)C1(C)OCC1(O)O
Product: C=C1O[C@]2(O)CO[C@]2(C)C1=S
Barrier: 260 ± 3 kJ/mol
Reaction energy: -116 ± 3 kJ/mol

Reactant: C#CC(=S)C1(C)OCC1(O)O
Product: C=C1OCC1(O)O.C=C=C=S
Barrier: 280 ± 3 kJ/mol
Reaction energy: 119 ± 3 kJ/mol

Reactant: C#CC(=S)C1(C)OCC1(O)O
Product: C#CC(=S)C(C)(OC)C(=O)O
Barrier: 280 ± 3 kJ/mol
Reaction energy: -66 ± 3 kJ/mol

Reactant: C#CC(=S)C1(C)OCC1(O)O
Product: C#CC(=S)C(=C)C(O)(O)CO
Barrier: 280 ± 3 kJ/mol
Reaction energy: -28 ± 3 kJ/mol

---

Reactant: C/C=C1/SN(OC)CC1C
Product: CCC(=S)C(C)/C=N\OC
Barrier: 245 ± 9 kJ/mol
Reaction energy: -17 ± 3 kJ/mol

---

Reactant: BOC1BCC(=C=C=O)C1
Product: BOB1CCC(=C=C=O)C1
Barrier: 116 ± 3 kJ/mol
Reaction energy: -198 ± 3 kJ/mol

Reactant: BOC1BCC(=C=C=O)C1
Product: BOC1BOC#CC(=C)C1
Barrier: 203 ± 3 kJ/mol
Reaction energy: 39 ± 3 kJ/mol

Reactant: BOC1BCC(=C=C=O)C1
Product: BOC1BCC(C#CO)=C1
Barrier: 321 ± 3 kJ/mol
Reaction energy: 67 ± 3 kJ/mol

---

Reactant: C#CC(N)(C#CN)SC
Product: C=C=C(N)C#CN.C=S
Barrier: 153 ± 3 kJ/mol
Reaction energy: 77 ± 3 kJ/mol

Reactant: C#CC(N)(C#CN)SC
Product: C#CC(N)=C=CN.C=S
Barrier: 154 ± 3 kJ/mol
Reaction energy: 68 ± 3 kJ/mol

Reactant: C#CC(N)(C#CN)SC
Product: C=C1C(=C=N)C1(N)SC
Barrier: 180 ± 3 kJ/mol
Reaction energy: -34 ± 3 kJ/mol

Reactant: C#CC(N)(C#CN)SC
Product: C#C.CSC(=N)C#CN
Barrier: 252 ± 3 kJ/mol
Reaction energy: 38 ± 3 kJ/mol

---

Reactant: N=C(F)C=O.N=C1CNN1S
Product: N=C(F)C(O)N1CC(=N)N1S
Barrier: 108 ± 3 kJ/mol
Reaction energy: -81 ± 3 kJ/mol

---

Reactant: O=C(Cl)SOC1CC1
Product: O=C(OC1CC1)SCl
Barrier: 131 ± 2 kJ/mol
Reaction energy: -54 ± 2 kJ/mol

Reactant: O=C(Cl)SOC1CC1
Product: O=C(Cl)CCC1OS1
Barrier: 252 ± 2 kJ/mol
Reaction energy: -21 ± 2 kJ/mol

Reactant: O=C(Cl)SOC1CC1
Product: O=C1CC1.OC(=S)Cl
Barrier: 296 ± 2 kJ/mol
Reaction energy: 77 ± 2 kJ/mol

Reactant: O=C(Cl)SOC1CC1
Product: Cl.O=C1SO[C@H]2C[C@@H]12
Barrier: 331 ± 2 kJ/mol
Reaction energy: 17 ± 2 kJ/mol